[1,2] hydrogen shift, calculated barrier (gas phase, electronic energies; closed-shell steps only; from a machine-learned potential)

(barrier; eV)
C[C@H](CO)[C@@H](Cl)C1=[S+][BH2-]1 | C[C@H](CO)[C@@H](Cl)[C@H]1BS1 | 1.35 ± 0.03
CC#CC/C(C)=N/S | CC#CC/C(C)=[NH+]/[S-] | 2.07 ± 0.02
NC#CO | [NH2+]=C=C[O-] | 2.39 ± 0.01
N=c1occn1O | N=C1OC[C]N1O | 2.47 ± 0.02
BC(C=O)CNSC#CNN | BC(C=O)CNS[C]/C=N\N | 2.64 ± 0.03
CC1(N=O)CNC=NO1 | CC1(N=O)CN[C]NO1 | 2.71 ± 0.03
CN1C[C@H]2N[C@H]2O1 | CN1C[C-]2[NH2+]C2O1 | 2.96 ± 0.02
NC#CO | N=C[C]O | 3.11 ± 0.01
CN1CC(=O)CNC1=O | CN1CC([O-])=C[NH2+]C1=O | 3.25 ± 0.03
O=CC(=O)CC1=NC=CCO1 | O=CC(=O)CC1=N[C]CCO1 | 3.47 ± 0.03
C=C1C=NC(=S)/C1=C/C | C=C1[C]NC(=S)/C1=C/C | 3.51 ± 0.03
C#CN1CNCC(C)SC1 | C#CN1C[NH2+][CH-]C(C)SC1 | 3.58 ± 0.03